Easiest calculated reactions found for CC(C)(C)/C=C/CCl, by partner (electronic energies, gas phase; reactants and products apart; closed-shell steps only; from a machine-learned potential, ±3 kJ/mol)

methylborane: CBC(CCCl)C(C)(C)C, barrier -5 kJ/mol, ΔE -129 kJ/mol
hydroxyborane: CC(C)(C)C(BO)CCCl, barrier 77 kJ/mol, ΔE -123 kJ/mol
hydrogen bromide: C=CC(Br)C(C)(C)C.Cl, barrier 104 kJ/mol, ΔE -10 kJ/mol
furan: CC(C)(C)[C@@H]1[C@@H](CCl)[C@@H]2C=C[C@H]1O2, barrier 106 kJ/mol, ΔE -47 kJ/mol
formic acid: CC(C)(C)C(CCCl)OC=O, barrier 146 kJ/mol, ΔE -67 kJ/mol
silane: CC(C)(C)CC([SiH3])CCl, barrier 238 kJ/mol, ΔE -108 kJ/mol